Computed activation energies (gas phase, electronic energies; closed-shell steps only; from a machine-learned potential)

CC(=O)CC1C=CNC=C1
1. C=C1C=CNC=C1.CC=O; activation energy 57.2 ± 0.7 kcal/mol
2. CC(=O)C[C@@H]1[C@@H]2C=NC[C@@H]21; activation energy 71.9 ± 0.7 kcal/mol
3. CC(=O)C[C@@H]1[C@H]2C=NC[C@H]21; activation energy 73.3 ± 0.7 kcal/mol
4. C[C@@H]1C[C@H]2C=CN=C[C@H]2O1; activation energy 73.5 ± 0.7 kcal/mol
5. C#C.CC(=O)C/C=C\C=N; activation energy 83.7 ± 0.7 kcal/mol

* * *

C=C(C)SC(N)C(C)C
1. CC(C)=S.CC(C)C=N; activation energy 33.0 ± 0.6 kcal/mol
2. CC(C)=CN.CC(C)=S; activation energy 40.2 ± 0.6 kcal/mol
3. C=C(C)S.CC(C)C=N; activation energy 40.6 ± 0.6 kcal/mol
4. C=C(C)[NH2+]C([S-])C(C)C; activation energy 54.0 ± 0.6 kcal/mol
5. C=C(C)SC=C(C)C.N; activation energy 78.2 ± 0.6 kcal/mol
6. C=C=C.CC(C)C(N)S; activation energy 88.9 ± 0.6 kcal/mol

* * *

C/C(F)=C(\Cl)N1BCCC=C1
1. BN(/C=C\C=C)/C(Cl)=C(/C)F; activation energy 48.0 ± 0.8 kcal/mol
2. C/C=C(\Cl)N1C=CCCB1F; activation energy 50.4 ± 2.2 kcal/mol
3. C[C@@H](F)[C@@]1(Cl)[C@H]2C=CCBN21; activation energy 74.2 ± 0.8 kcal/mol
4. C[C@@]1(F)[C@@H]2CCBN3[C@@H]2[C@]31Cl; activation energy 92.7 ± 0.9 kcal/mol